Calculated barriers (gas phase, electronic energies; relative to separate molecules; closed-shell steps only; from a machine-learned potential)

reactant: CS[C@@](C)([Si@H](N)O)[N:1]([CH3:2])[NH2:3]
product: CS[C@@](C)([Si@H](N)O)[N:1]=[CH2:2].[NH3:3]
bonds: broken N1-N3, C2-H4; formed N3-H4
barrier: 70.2 ± 2.1 kcal/mol

reactant: C[C@@:3]([Si@H](N)O)([S:2][CH3:1])[N:4](C)[NH2:5]
product: C/[C:3]([SiH](N)O)=[N:4]/C.[CH2:1]=[S:2].[NH3:5]
bonds: broken C1-H6, S2-C3, N4-N5; formed N5-H6
barrier: 75.0 ± 2.1 kcal/mol

reactant: CS[C@:1](C)(N(C)N)[Si@H:2](N)[OH:3]
product: CS[CH:1](C)N(C)N.N[SiH:2]=[O:3]
bonds: broken C1-Si2, O3-H4; formed C1-H4
barrier: 75.7 ± 0.7 kcal/mol

reactant: CS[C@:1](C)(N(C)N)[Si@@H:2](O)[NH2:3]
product: CS[CH:1](C)N(C)N.O[SiH:2]=[NH:3]
bonds: broken C1-Si2, N3-H4; formed C1-H4
barrier: 85.1 ± 0.7 kcal/mol


reactant: C[C:4]1=C(N=[CH2:3])C1.SP[C:1]1=[CH:2]C1
product: C[C@:4]12CC1=N[CH2:3][C@@:1]1(PS)C[C@H:2]12
bonds: formed C1-C3, C2-C4
barrier: 10.2 ± 0.8 kcal/mol

reactant: C[C:4]1=C(N=[CH2:3])C1.SP[C:1]1=[CH:2]C1
product: C[C@:4]12CC1=N[CH2:3][C@@H:2]1C[C@@:1]12PS
bonds: formed C1-C4, C2-C3
barrier: 13.0 ± 0.8 kcal/mol

reactant: C=N[C:3]1=C(C)[CH2:4]1.SP[C:1]1=[CH:2]C1
product: C=N[C@@:3]1([C@H:2]2C[C@@H:1]2PS)C(C)=[CH:4]1
bonds: broken C4-H5; formed C1-H5, C2-C3
barrier: 16.4 ± 0.8 kcal/mol

reactant: C1=C(P[SH:1])C1.CC1=[C:3](N=[CH2:2])[CH2:4]1
product: CC(=[C:3]=N[CH2:2][S:1]PC1=CC1)[CH3:4]
bonds: broken S1-H5, C3-C4; formed S1-C2, H5-C4
barrier: 33.0 ± 0.8 kcal/mol


reactant: C[C:1]1([Br:2])C(Cl)=[CH:3]1
product: C[C:1]1=C(Cl)[CH:3]1[Br:2]
bonds: broken C1-Br2; formed Br2-C3
barrier: 23.4 ± 0.5 kcal/mol

reactant: C[C:1]1([Br:2])C=[C:3]1Cl
product: C[C:1]1=C[C:3]1(Cl)[Br:2]
bonds: broken C1-Br2; formed Br2-C3
barrier: 25.3 ± 0.5 kcal/mol

reactant: C[C:1]1(Br)[CH:2]=[C:3]1[Cl:4]
product: C[C:1](Br)([C:3]#[CH:2])[Cl:4]
bonds: broken C1-C2, C3-Cl4; formed C1-Cl4
barrier: 51.4 ± 2.0 kcal/mol

reactant: ClC1=C[C:2]1([CH3:1])[Br:3]
product: ClC1=C[CH:2]1[CH2:1][Br:3]
bonds: broken C1-H4, C2-Br3; formed C1-Br3, C2-H4
barrier: 67.6 ± 0.4 kcal/mol


reactant: C=C(CN)[B-:1]1([CH3:2])[NH:3][OH+:4]1
product: C=C(CN)[B:1]([NH:3][CH3:2])[OH:4]
bonds: broken B1-C2, N3-O4; formed C2-N3
barrier: 41.5 ± 2.1 kcal/mol


reactant: C[C@H:1]1N=C2C[C@@H](F)[N:2]1[CH2:3][O:4]2
product: C/[CH:1]=N/C(CC(F)[N:2]=[CH2:3])=[O:4]
bonds: broken C1-N2, C3-O4
barrier: 10.2 ± 0.7 kcal/mol

reactant: C[C@H]1N=[C:1]2[CH2:2][C@@H](F)N1C[O:3]2
product: C[C@@H]([N+]#[C-:1])N1C[O:3][CH2:2][C@H]1F
bonds: broken C1-C2, C1-O3; formed C2-O3
barrier: 68.7 ± 0.7 kcal/mol


reactant: N[C:4]#C[CH:3]1C[N:2]1[CH3:1]
product: N[CH:4]=C=[CH:3]C[N:2]=[CH2:1]
bonds: broken C1-H5, N2-C3; formed C4-H5
barrier: 32.9 ± 0.5 kcal/mol

reactant: C[N:1]1C[CH:2]1C#C[NH2:3]
product: C[NH:1]C[CH:2]=C=C=[NH:3]
bonds: broken N1-C2, N3-H4; formed N1-H4
barrier: 46.6 ± 0.5 kcal/mol

reactant: C[N:1]1[CH2:2][CH:3]1C#[C:4]N
product: C/[N:1]=[CH:2]\[CH:3]=C=[CH:4]N
bonds: broken N1-C3, C2-H5; formed C4-H5
barrier: 71.5 ± 0.5 kcal/mol

reactant: CN1CC1[C:1]#C[NH2:2]
product: CN1CC1[CH:1]=C=[NH:2]
bonds: broken N2-H3; formed C1-H3
barrier: 75.1 ± 0.5 kcal/mol


reactant: C[C@:1]1([Br:2])C(=N)[C@@H](N)[CH2:3]1
product: C[C:1]1=[CH:3]C(N)C1=N.[BrH:2]
bonds: broken C1-Br2, C3-H4; formed Br2-H4
barrier: 52.5 ± 0.6 kcal/mol

reactant: C[C@]1(Br)C(=N)[C@@H:2]([NH2:3])[CH2:1]1
product: CC1(Br)C(=N)[CH:2]=[CH:1]1.[NH3:3]
bonds: broken C1-H4, C2-N3; formed N3-H4
barrier: 69.6 ± 0.6 kcal/mol

reactant: C[C@]1(Br)C(=N)[C@@H:2]([NH2:3])[CH2:1]1
product: CC(Br)(C(=N)[CH:2]=[NH:3])[CH3:1]
bonds: broken C1-C2, N3-H4; formed C1-H4
barrier: 92.9 ± 0.6 kcal/mol


reactant: CC/C=C(\S)[OH:1].C[P:2]1C[CH2:3]1
product: CC/C=C(\S)[O:1][P:2](C)C[CH3:3]
bonds: broken O1-H4, P2-C3; formed O1-P2, H4-C3
barrier: 55.1 ± 0.7 kcal/mol